Substituent effects on [R]CC(=O)Oc1ccccc1, calculated (electronic energies, gas phase; products apart; closed-shell steps only; lowest routes found; ±0.8 kcal/mol)

R = chloro: O=C(CCl)Oc1ccccc1 → O=C1C=CC=CC1.O=C=CCl

R,barrier / kcal/mol,reaction energy / kcal/mol
formyl,59,45
carboxy,62,47
cyano,63,50
trifluoromethyl,70,53
chloro,71,58
vinyl,71,49
ethynyl,71,50
trifluoromethoxy,72,65
fluoro,75,65